Easiest reactions found, calculated (gas phase, no zero-point energy; products apart; closed-shell steps only; from a machine-learned potential)

Reactions of C#C/C(CC(F)F)=N\C
→ C=C=C(CC(F)F)N=C: energy change 2 ± 1 kcal/mol; activation energy 43 ± 1 kcal/mol  ([1,5] hydrogen shift)
→ C#CC(/C=C/F)=N\C.F: energy change 19 ± 1 kcal/mol; activation energy 66 ± 1 kcal/mol  (loss of hydrogen fluoride)
→ C=C(F)F.C=C=C=NC: energy change 39 ± 1 kcal/mol; activation energy 69 ± 1 kcal/mol
→ FC(F)CC1=C=CCN1: energy change 15 ± 1 kcal/mol; activation energy 94 ± 1 kcal/mol
→ C/N=C1/CC(F)/C1=C\F: energy change 0 ± 1 kcal/mol; activation energy 95 ± 2 kcal/mol

---

Reactions of C/N=C(\C)NC(C)=O
→ C=C([O-])/[NH+]=C(/C)NC: energy change 31 ± 1 kcal/mol; activation energy 34 ± 1 kcal/mol  ([1,5] hydrogen shift)
→ CN/C(C)=N/C(C)=O: energy change -2 ± 1 kcal/mol; activation energy 37 ± 1 kcal/mol  ([1,3] hydrogen shift)
→ C=C=NC.CC(=N)O: energy change 42 ± 1 kcal/mol; activation energy 60 ± 1 kcal/mol
→ C=C(O)N/C(C)=N/C: energy change 16 ± 1 kcal/mol; activation energy 73 ± 1 kcal/mol  ([1,3] hydrogen shift)
→ C.CN=C=NC(C)=O: energy change 23 ± 1 kcal/mol; activation energy 95 ± 1 kcal/mol  (loss of methane)

---

Reactions of C=C(C)/C(CSC)=N\C
→ C=NC(CSC)=C(C)C: energy change 2 ± 1 kcal/mol; activation energy 39 ± 1 kcal/mol  ([1,5] hydrogen shift)
→ C=C(C)/C(=C/SC)NC: energy change 0 ± 1 kcal/mol; activation energy 61 ± 1 kcal/mol  ([1,3] hydrogen shift)

---

Reactions of CC/C(CCl)=N/C
→ C=NC(=C)CC.Cl: energy change 16 ± 1 kcal/mol; activation energy 55 ± 1 kcal/mol  (loss of hydrogen chloride)
→ CC=C=NC.CCl: energy change 30 ± 1 kcal/mol; activation energy 94 ± 1 kcal/mol  (loss of chloromethane)